[1,2] shift of a group, calculated barrier and reaction energy (gas phase, no zero-point energy; closed-shell steps only)

barrier, reaction energy in kcal/mol
CCSC(CC)(CC)SC | CC[C-](CC)[S+](CC)SC | 66 ± 2 | 37 ± 1
O=[N+]([O-])C1=NNCC1 | O=NOC1=NNCC1 | 57 ± 1 | -3 ± 1
C[Si](C)(C)C1=NNCC1 | C[Si](C)(C)N1[C]CCN1 | 36 ± 1 | 24 ± 1
CC(OS)N(C)C | CC([SH]=O)N(C)C | 38 ± 1 | 8 ± 1
CC(C)(O)ONP | CC(C)(O)O[PH2]=N | 46 ± 1 | -47 ± 1
ON1CC(S)CP1 | O[PH]1=NCC(S)C1 | 44 ± 2 | -45 ± 1
CC1=C2CSCN=C2ONC1 | CC1=C2CSCN=C2[NH+]([O-])C1 | 44 ± 1 | 19 ± 1
O=[N+]([O-])COS(=O)(=O)c1ccccc1 | O=NOCOS(=O)(=O)c1ccccc1 | 58 ± 1 | -4 ± 1
FC#CC1(CCl)CCO1 | F[C]C1=C(CCl)CCO1 | 62 ± 1 | 0 ± 1
C=CC/C(=N/O)[N+](=O)[O-] | C=CC/C(=N/O)ON=O | 47 ± 1 | -6 ± 1